Easiest computed reactions found for C#COc1ccccc1, by partner (gas phase, no zero-point energy; relative to separate molecules; ±0.03 eV)

- formonitrile oxide → c1ccc(Oc2ccno2)cc1 (barrier 0.64 eV, reaction energy -3.83 eV)
- 1-methoxybutadiene → COC1C=CCC(Oc2ccccc2)=C1 (barrier 1.02 eV, reaction energy -2.89 eV)
- hydrogen chloride → C=C(Cl)Oc1ccccc1 (barrier 1.08 eV, reaction energy -1.73 eV)
- furan → C1=C[C@H]2O[C@@H]1C=C2Oc1ccccc1 (barrier 1.15 eV, reaction energy -0.92 eV)
- nitric acid → ON1OC=C(Oc2ccccc2)O1 (barrier 1.39 eV, reaction energy -1.14 eV)